Calculated reaction path (electronic energies, gas phase; ±0.7 kcal/mol)

C=C[C@@H]1S[C@@]1(S)CNC → C/C=C\SC(=S)CNC

Reactant (Å):
C 0.50 1.23 3.29
C -0.02 0.37 2.41
C 0.67 -0.16 1.21
S 2.29 0.50 0.70
C 0.65 0.54 -0.10
S -0.19 2.11 -0.32
C 0.50 -0.32 -1.33
N -0.88 -0.76 -1.47
C -1.07 -1.55 -2.68
H -0.09 1.57 4.13
H 1.51 1.60 3.18
H -1.03 0.01 2.54
H 0.60 -1.24 1.11
H -0.22 2.43 0.98
H 0.87 0.22 -2.21
H 1.13 -1.20 -1.21
H -1.49 0.05 -1.50
H -0.51 -2.47 -2.60
H -0.75 -1.03 -3.60
H -2.13 -1.81 -2.79

Transition state (Å), 29.4 kcal/mol above it:
C 0.10 1.52 2.66
C 0.12 0.15 2.30
C 0.93 -0.35 1.28
S 2.45 0.37 0.70
C 0.90 0.62 -0.17
S 0.14 2.15 -0.21
C 0.58 -0.35 -1.29
N -0.83 -0.66 -1.31
C -1.20 -1.43 -2.49
H -0.61 1.81 3.43
H 1.07 2.01 2.75
H -0.72 -0.48 2.58
H 0.78 -1.38 1.00
H -0.23 1.99 1.59
H 0.93 0.11 -2.23
H 1.15 -1.27 -1.15
H -1.34 0.22 -1.30
H -0.72 -2.41 -2.45
H -0.91 -0.95 -3.43
H -2.27 -1.59 -2.50

Product (Å), at -3.9 kcal/mol:
C 0.03 -0.03 2.62
C 0.98 -1.02 2.06
C 1.94 -0.77 1.16
S 2.32 0.84 0.54
C 1.06 1.26 -0.59
S 1.09 2.77 -1.21
C 0.07 0.21 -1.01
N -1.15 0.77 -1.55
C -1.91 -0.22 -2.29
H -0.06 -0.15 3.70
H 0.33 0.99 2.40
H 0.88 -2.05 2.39
H 2.58 -1.57 0.80
H -0.97 -0.18 2.21
H 0.61 -0.43 -1.74
H -0.17 -0.44 -0.17
H -0.91 1.56 -2.14
H -2.24 -1.01 -1.62
H -1.35 -0.69 -3.11
H -2.80 0.25 -2.71

Changing bonds at start, saddle and product (Å; atoms numbered as listed): C3–C5 1.49, 1.74, 2.82; S6–H14 1.34, 1.85, 4.97; C1–H14 2.70, 1.22, 1.09